Loss of methylamine, calculated barrier and reaction energy (gas phase, electronic energies; products apart; closed-shell steps only; machine-learned potential, ±0.6 kcal/mol)

barrier, reaction energy in kcal/mol
CNC(=O)N[Si](C)(C)C | CN.C[Si](C)(C)N=C=O | 49.6 | 15.5
CNC(CS)C(C)C | CC(C)/C=C\S.CN | 62.3 | 16.5
CNC(CS)C(C)C | CC(C)/C=C/S.CN | 66.3 | 16.8
CNC(CN)SN | CN.N/C=C/SN | 69.6 | 15.7
CNN(C)C(N)OCN | C=NC(N)OCN.CN | 71.2 | -2.6
CN[C@@H](C)[C@@H](F)OC | C=CC(F)OC.CN | 73.8 | 23.2
BOC(NC)C(C)C | BOC=C(C)C.CN | 77.5 | 23.9
C#CC(O)(CN)C(=C)SC | C#CC(=O)C(=C)SC.CN | 96.0 | 12.9
NC/C(O)=C(\F)CN | CN.NCC(F)=C=O | 99.6 | 34.8
COC(F)C(=N)CN | CN.COC(F)C#N | 101.1 | 18.0
CNC(CN)SN | C/N=C\SN.CN | 104.0 | 17.9